Computed reactions, easiest found (gas phase, no zero-point energy; relative to separate molecules; products apart, ions in contact; closed-shell steps only; machine-learned potential)

reactant: C=C(N)C(N)O.C=NC=C=NS
product: N/C(O)=C(/N)CCNC=C=NS
reaction energy: -20.5 ± 0.9 kcal/mol
barrier: 28.6 ± 0.9 kcal/mol

reactant: C=C(N)C(N)O.C=NC=C=NS
product: C=C(NC/N=C/C=N\S)C(N)O
reaction energy: -30.1 ± 0.9 kcal/mol
barrier: 48.1 ± 0.9 kcal/mol

---

reactant: N[C@@H](P)[C@@](O)(CF)OOO
product: O=C(O)CF.[NH2+]=CP.[O-]O
reaction energy: -7.2 ± 2.1 kcal/mol
barrier: 27.7 ± 2.1 kcal/mol

---

reactant: C=C[C@@]1(N)[C@@H](C)OCC1(C)C
product: C=COCC(C)(C)/C(N)=C/C
reaction energy: 10.6 ± 0.8 kcal/mol
barrier: 55.5 ± 0.8 kcal/mol

reactant: C=C[C@@]1(N)[C@@H](C)OCC1(C)C
product: C[C@H]1N[C@@]12[C@@H](C)OCC2(C)C
reaction energy: 8.0 ± 0.8 kcal/mol
barrier: 81.0 ± 0.8 kcal/mol

reactant: C=C[C@@]1(N)[C@@H](C)OCC1(C)C
product: C=CC(=N)C(C)OCC(C)C
reaction energy: 9.1 ± 0.8 kcal/mol
barrier: 94.2 ± 0.8 kcal/mol

reactant: C=C[C@@]1(N)[C@@H](C)OCC1(C)C
product: C=C.CC1OCC(C)(C)C1=N
reaction energy: 15.8 ± 0.8 kcal/mol
barrier: 101.1 ± 0.8 kcal/mol

---

reactant: CN(C(=O)O)S(C)=O
product: CN(C(=O)[O-])[S+](C)O
reaction energy: 20.5 ± 0.6 kcal/mol
barrier: 23.5 ± 0.6 kcal/mol

reactant: CN(C(=O)O)S(C)=O
product: CNS(C)=O.O=C=O
reaction energy: -2.1 ± 0.6 kcal/mol
barrier: 42.0 ± 0.6 kcal/mol

reactant: CN(C(=O)O)S(C)=O
product: [CH2-][S+](O)N(C)C(=O)O
reaction energy: 31.5 ± 0.6 kcal/mol
barrier: 53.2 ± 0.6 kcal/mol

reactant: CN(C(=O)O)S(C)=O
product: C=S=O.CN=C(O)O
reaction energy: 31.4 ± 0.6 kcal/mol
barrier: 56.2 ± 0.6 kcal/mol

reactant: CN(C(=O)O)S(C)=O
product: C=S=O.CNC(=O)O
reaction energy: 11.3 ± 0.6 kcal/mol
barrier: 59.0 ± 0.6 kcal/mol

---

reactant: ClC1C2[BH2-][S+]12.FCCC#CCl
product: FCC/C(=C\Cl)[BH-]1C2C(Cl)[S+]12
reaction energy: -52.4 ± 0.8 kcal/mol
barrier: 3.9 ± 0.8 kcal/mol

---

reactant: C[C@@H](NO)O[C@H](N)S
product: CC(NO)OC=[NH2+].[SH-]
reaction energy: 21.3 ± 0.6 kcal/mol
barrier: 23.5 ± 0.6 kcal/mol

reactant: C[C@@H](NO)O[C@H](N)S
product: CC(NO)OC=N.S
reaction energy: 6.2 ± 0.6 kcal/mol
barrier: 31.4 ± 0.6 kcal/mol

reactant: C[C@@H](NO)O[C@H](N)S
product: C[C@@H](NO)O[C@H]([NH3+])[S-]
reaction energy: 15.3 ± 0.6 kcal/mol
barrier: 32.3 ± 0.6 kcal/mol

reactant: C[C@@H](NO)O[C@H](N)S
product: CC(O)NO.N=CS
reaction energy: 8.8 ± 0.6 kcal/mol
barrier: 49.8 ± 0.6 kcal/mol

reactant: C[C@@H](NO)O[C@H](N)S
product: CC(=N)OC(N)S.O
reaction energy: -38.7 ± 0.6 kcal/mol
barrier: 50.9 ± 0.6 kcal/mol

reactant: C[C@@H](NO)O[C@H](N)S
product: CN[C@@H](O)O[C@H](N)S
reaction energy: -33.1 ± 0.6 kcal/mol
barrier: 81.4 ± 0.6 kcal/mol

---

reactant: C#CN(C(=O)O)P(C)C
product: C=C=NP(C)C.O=C=O
reaction energy: -18.7 ± 0.6 kcal/mol
barrier: 37.4 ± 0.6 kcal/mol

reactant: C#CN(C(=O)O)P(C)C
product: C#CNP(C)C.O=C=O
reaction energy: -4.0 ± 0.6 kcal/mol
barrier: 44.5 ± 0.6 kcal/mol

reactant: C#CN(C(=O)O)P(C)C
product: C#CN=C(O)O.C=PC
reaction energy: 45.4 ± 0.6 kcal/mol
barrier: 48.0 ± 0.6 kcal/mol

reactant: C#CN(C(=O)O)P(C)C
product: C=C=NC(=O)O.C=PC
reaction energy: 28.5 ± 0.6 kcal/mol
barrier: 51.3 ± 0.6 kcal/mol

reactant: C#CN(C(=O)O)P(C)C
product: C#CN=C=O.CP(C)O
reaction energy: 18.8 ± 0.6 kcal/mol
barrier: 60.8 ± 0.6 kcal/mol

---

reactant: CN=C=NSC.O=NCC(S)S
product: C/N=C(/NSC)SC(S)CN=O
reaction energy: -23.6 ± 0.8 kcal/mol
barrier: 19.9 ± 0.8 kcal/mol

reactant: CN=C=NSC.O=NCC(S)S
product: CN/C(=N/SC)O/N=C/C(S)S
reaction energy: -40.4 ± 0.8 kcal/mol
barrier: 27.9 ± 0.8 kcal/mol

---

reactant: C=C/N=N/S.OC1NCON1
product: OC1NOCN1C/C=N\NS
reaction energy: -12.3 ± 0.8 kcal/mol
barrier: 23.4 ± 0.8 kcal/mol

reactant: C=C/N=N/S.OC1NCON1
product: C[C@@H](/N=N/S)N1CON[C@H]1O
reaction energy: -18.3 ± 0.8 kcal/mol
barrier: 57.4 ± 0.8 kcal/mol

---

reactant: CCN(OC(F)(F)F)C(=O)O
product: CCNOC(F)(F)F.O=C=O
reaction energy: -4.1 ± 0.8 kcal/mol
barrier: 41.0 ± 0.8 kcal/mol

reactant: CCN(OC(F)(F)F)C(=O)O
product: C/C=N/C(=O)O.OC(F)(F)F
reaction energy: -22.7 ± 0.8 kcal/mol
barrier: 62.2 ± 0.8 kcal/mol

reactant: CCN(OC(F)(F)F)C(=O)O
product: C/C=N\C(=O)O.OC(F)(F)F
reaction energy: -21.6 ± 0.8 kcal/mol
barrier: 63.1 ± 0.8 kcal/mol

reactant: CCN(OC(F)(F)F)C(=O)O
product: C/C=[NH+]\C(=O)O.[O-]C(F)(F)F
reaction energy: -5.7 ± 0.8 kcal/mol
barrier: 67.3 ± 0.8 kcal/mol

reactant: CCN(OC(F)(F)F)C(=O)O
product: C=C.O=C(O)NOC(F)(F)F
reaction energy: 25.6 ± 0.8 kcal/mol
barrier: 79.7 ± 0.8 kcal/mol

---

reactant: C=N[C@@]1(C=O)C[C@H](C)CO1
product: C[C@@H]1CO[C@H]2OCN=C2C1
reaction energy: -11.7 ± 0.7 kcal/mol
barrier: 40.2 ± 0.7 kcal/mol

reactant: C=N[C@@]1(C=O)C[C@H](C)CO1
product: C#N.CC1CO/C(=C/O)C1
reaction energy: 15.1 ± 0.7 kcal/mol
barrier: 47.9 ± 0.7 kcal/mol

reactant: C=N[C@@]1(C=O)C[C@H](C)CO1
product: C=N/C(=C/O)CC(C)C=O
reaction energy: 8.7 ± 0.7 kcal/mol
barrier: 59.2 ± 0.7 kcal/mol

reactant: C=N[C@@]1(C=O)C[C@H](C)CO1
product: C=C(C)CO/C(C=O)=N\C
reaction energy: 13.4 ± 0.7 kcal/mol
barrier: 61.3 ± 0.7 kcal/mol

reactant: C=N[C@@]1(C=O)C[C@H](C)CO1
product: C/N=C(\C=O)CC(C)C=O
reaction energy: 3.0 ± 0.7 kcal/mol
barrier: 68.9 ± 2.1 kcal/mol

---

reactant: CCP(O)C#CCC(C)Cl
product: C=C.CC(Cl)CC=C=PO
reaction energy: 29.8 ± 0.7 kcal/mol
barrier: 51.3 ± 0.7 kcal/mol

reactant: CCP(O)C#CCC(C)Cl
product: C/C=C/C#CP(O)CC.Cl
reaction energy: 16.9 ± 0.7 kcal/mol
barrier: 57.3 ± 0.7 kcal/mol

reactant: CCP(O)C#CCC(C)Cl
product: C=CCC#CP(O)CC.Cl
reaction energy: 21.8 ± 0.7 kcal/mol
barrier: 58.8 ± 0.7 kcal/mol

reactant: CCP(O)C#CCC(C)Cl
product: C#CCC(C)Cl.CCP=O
reaction energy: 27.9 ± 0.7 kcal/mol
barrier: 62.9 ± 0.7 kcal/mol

reactant: CCP(O)C#CCC(C)Cl
product: C=C=CP(O)CC.C=CCl
reaction energy: 31.9 ± 0.7 kcal/mol
barrier: 63.8 ± 0.7 kcal/mol

reactant: CCP(O)C#CCC(C)Cl
product: CC.CC(Cl)CC#CP=O
reaction energy: 20.1 ± 0.7 kcal/mol
barrier: 72.2 ± 0.7 kcal/mol